Calculated reactions, lowest barriers found (gas phase, no zero-point energy; products apart; closed-shell steps only; from a machine-learned potential)

product, reaction energy, barrier (kJ/mol)

From C=C=C(C)[C@@H](S)C(=C)[C@@H](C)O
C=C([C@@H]1SC(C)=C1C)[C@@H](C)O	-80 ± 3	232 ± 9
C#CC(C)O.C=C/C(C)=C\S	100 ± 3	285 ± 3

From C=CC=C=CC(C)(CC)CF
C/C=C\C#CC(C)(CC)CF	-10 ± 3	205 ± 3  ([1,5] hydrogen shift)
C#CCC=C.CC/C(C)=C/F	119 ± 3	276 ± 3

From C#CC(C)(Br)OCPC
Br.C#CC(=C)OCPC	82 ± 3	140 ± 3  (loss of hydrogen bromide)
C=C=C(C)Br.CPC=O	23 ± 3	202 ± 3
CC1=C(Br)CP(C)CO1	-181 ± 3	217 ± 9